Ring closure (ring of 5), calculated (electronic energies, gas phase)

barrier, reaction energy in kcal/mol
C=C(O)[BH2-]/[S+]=C/C(O)(S)Cl | O[C@](S)(Cl)[C@@H]1CC(=[OH+])[BH2-]S1 | 17.4 ± 0.7 | -26.8 ± 0.7
C#C/C=C\N | [C-]1=C[NH2+]C=C1 | 48.8 ± 0.4 | +48.5 ± 0.4
C=C(C)C/[O+]=C\CCO | C[C+]1COC(CCO)C1 | 22.5 ± 0.4 | +3.2 ± 0.4
C=C(CO)NC#CC1CO1 | OCC1=[NH+][C-]=C(C2CO2)C1 | 40.0 ± 0.7 | +9.7 ± 0.7
C=COC#COC | COC1=[C-][O+]=CC1 | 35.5 ± 0.3 | +8.8 ± 0.3